Computed barriers and reaction energies (gas phase, electronic energies; reactants and products apart)

reactant: CCON(C)C([O:3][CH2:2][CH3:1])=[O:4]
product: CCON(C)C(=[O:3])[OH:4].[CH2:1]=[CH2:2]
bonds: broken C1–H5, C2–O3; formed O4–H5
barrier: 51.5 ± 0.7 kcal/mol
reaction energy: +17.7 ± 0.7 kcal/mol

reactant: CCOC(=[O:1])[N:2](C)[O:3][CH2:4]C
product: CCO/C([OH:1])=[N:2]/C.C[CH:4]=[O:3]
bonds: broken N2–O3, C4–H5; formed O1–H5
barrier: 56.8 ± 0.7 kcal/mol
reaction energy: -11.8 ± 0.7 kcal/mol

reactant: CCOC(=O)N(C)[O:1][CH2:2][CH3:3]
product: CCOC(=O)N(C)[OH:1].[CH2:2]=[CH2:3]
bonds: broken O1–C2, C3–H4; formed O1–H4
barrier: 64.7 ± 0.7 kcal/mol
reaction energy: +18.9 ± 0.7 kcal/mol

reactant: CCOC(=O)[N:1]([CH3:2])[O:3]CC
product: CCOC(=O)[N:1]=[CH2:2].CC[OH:3]
bonds: broken N1–O3, C2–H4; formed O3–H4
barrier: 65.9 ± 0.7 kcal/mol
reaction energy: -11.3 ± 0.7 kcal/mol

reactant: C1PC[N:2]=[CH:1]1.SC([CH3:3])=[O:4]
product: SC(=[CH2:3])[O:4][CH:1]1CPC[NH:2]1
bonds: broken C3–H5; formed C1–O4, N2–H5
barrier: 29.0 ± 0.6 kcal/mol
reaction energy: +8.5 ± 0.6 kcal/mol

reactant: C1=[N:1]CP[CH2:2]1.C[C:3](S)=[O:4]
product: C[C:3](S)([N:1]1C=[CH:2]PC1)[OH:4]
bonds: broken C2–H5; formed N1–C3, H5–O4
barrier: 44.9 ± 0.6 kcal/mol
reaction energy: -0.4 ± 0.6 kcal/mol

reactant: C1P[CH2:2]N=[CH:1]1.C[C:3](S)=[O:4]
product: C[C@@:3](S)([C@@H:1]1CP[CH:2]=N1)[OH:4]
bonds: broken C2–H5; formed C1–C3, H5–O4
barrier: 45.1 ± 0.7 kcal/mol
reaction energy: -4.9 ± 0.6 kcal/mol

reactant: C1=NC[PH:1]C1.C[C:2](S)=[O:3]
product: C[CH:2](S)[O:3][P:1]1CC=NC1
bonds: broken P1–H4; formed P1–O3, H4–C2
barrier: 59.4 ± 0.7 kcal/mol
reaction energy: -16.2 ± 0.6 kcal/mol

reactant: CC(=O)C(=[CH2:1])[CH2:2][CH:3](C)[NH2:4]
product: CC(=O)C([CH3:1])=[CH2:2].C[CH:3]=[NH:4]
bonds: broken C2–C3, N4–H5; formed C1–H5
barrier: 51.0 ± 0.6 kcal/mol
reaction energy: +18.0 ± 0.6 kcal/mol

reactant: C=C(C[CH:1]([CH3:2])[NH2:3])C(C)=O
product: C=C(C[CH:1]=[NH:3])C(C)=O.[CH4:2]
bonds: broken C1–C2, N3–H4; formed C2–H4
barrier: 87.4 ± 2.1 kcal/mol
reaction energy: +16.6 ± 0.6 kcal/mol

reactant: CC(=O)[C:2](CC(N)[CH3:3])=[CH2:1]
product: CC(=O)[C@H:2]1C[C@H](N)[CH2:3][CH2:1]1
bonds: broken C3–H4; formed C1–C3, C2–H4
barrier: 102.8 ± 0.6 kcal/mol
reaction energy: -12.7 ± 0.6 kcal/mol